Easiest reactions found, calculated (gas phase, no zero-point energy; products apart; closed-shell steps only; from a machine-learned potential)

Start: CSOCON

| product | barrier (eV) | reaction energy (eV) | kind |
|---|---|---|---|
| C=O.CSON | 2.44 ± 0.02 | 0.75 ± 0.02 | loss of formaldehyde |
| C=S.NOCO | 2.48 ± 0.02 | 0.43 ± 0.02 |  |
| CSOC[NH2+][O-] | 2.79 ± 0.09 | 0.88 ± 0.02 | [1,2] shift of a group |